Loss of formic acid: 10 computed examples (gas phase, no zero-point energy; products apart; closed-shell steps only; from a machine-learned potential)

reaction energy in kcal/mol
COCN(C(=O)O)C(F)F>>COCN=C(F)F.O=CO  31.4 ± 0.7
O=C(O)N(S)CF>>FCN=S.O=CO  46.8 ± 2.1
O=C(O)N(CF)CCl>>F/C=N/CCl.O=CO  28.2 ± 0.6
C[C@@](S)(OC=O)[C@H](N)S>>CC(=S)C(N)S.O=CO  9.0 ± 0.6
O=C(O)N(c1cccs1)C1CCC1>>O=CO.c1csc(N=C2CCC2)c1  24.9 ± 0.9
O=CN(C(=O)O)c1ccncc1>>O=C=Nc1ccncc1.O=CO  18.4 ± 0.8
NC(N)(C=O)CO>>C=C(N)N.O=CO  -3.1 ± 0.5
CCN(C(=O)O)C(C)C>>CCN=C(C)C.O=CO  29.8 ± 0.6
C=CCN(C(=O)O)P(C)C>>C=C/C=N/P(C)C.O=CO  28.1 ± 0.7
C/C=N/[C@@H](C)[C@H](CC)OC=O>>C/C=C/C(C)/N=C/C.O=CO  16.5 ± 0.8